Isomers by computed energy, kJ/mol (gas phase, electronic energies; best shapes found)

O=C/C=C/F  0
O=C/C=C\F  4 ± 2
FC1C=CO1  98 ± 2
FC1=[O+][CH-]C1  276 ± 2

---

N#CSNC(=O)F  0
O=C(F)NN=C=S  53 ± 2
N#CSC1(F)NO1  268 ± 2

---

C=N[Si]1(C(C)=O)C(=[NH2+])N1[O-]  0
C=N[SiH](C(=N)N=O)C(C)=O  43 ± 9
C=N[SiH](C(C)=O)C1=NON1  121 ± 3
C=N[SiH](C(C)=O)N1[C-]=[NH+]O1  215 ± 3

---

CC[C@](C)(CC=O)[C@@H](S)Br  0
CC[C@]1(C)CCOS[C@H]1Br  22 ± 3
CCC(C)(CCO)C(=S)Br  25 ± 3
C=C[C@@](C)(CC)[C@H](Br)SO  80 ± 3

---

C=C(N=N)C(=O)C(=O)Br  0
O=C(Br)C(=O)C1=NNC1  24 ± 3
O=C(Br)/C(O)=C1\CN=N1  38 ± 3
O=C(Br)/C([O-])=C1/CN=[NH+]1  64 ± 3
[O-]/C(Br)=C(/O)C1=C[NH+]=N1  146 ± 3

---

C=C(C#CC)C(C)F  0
CC#C/C=C(/C)CF  4 ± 2
C=C(F)C(C)C#CC  17 ± 2
C=C(F)CC=C=CC  21 ± 2
C=C=C=CC(C)(C)F  40 ± 2
CC#C[C@H]1C[C@@]1(C)F  43 ± 2
C=C=C=CCC(C)F  51 ± 2
C/C(F)=C1\[C@H]2C[C@@]12C  97 ± 2